Computed reactions, easiest found (electronic energies, gas phase; ±0.6 kcal/mol)

# C#C[C@H]1C(N)=CN[C@@H]1C
  C#C/C=C(\N)[CH-]/[NH+]=C\C   ΔE 26.1 kcal/mol   barrier 46.0 kcal/mol  (ring opening)
  C=C1[C@@H]2[C@@H](C)N=C[C@]12N   ΔE -0.7 kcal/mol   barrier 49.2 kcal/mol
  C=C[C@H]1C(=N)C=N[C@@H]1C   ΔE -24.7 kcal/mol   barrier 58.9 kcal/mol